Easiest reactions found, calculated (electronic energies, gas phase; relative to the pair in contact; products in contact; ±0.4 kcal/mol)

Reactions of CCBr.[Cl-]

| product | barrier (kcal/mol) | reaction energy (kcal/mol) | kind |
|---|---|---|---|
| CCCl.[Br-] | 12.7 | -2.7 | substitution at carbon |
| C=C.Cl.[Br-] | 25.9 | 3.8 | loss of bromide |
| CCl.[CH2-]Br | 106.5 | 72.9 | substitution at carbon |